Loss of bromide, calculated (gas phase, electronic energies; products in contact; closed-shell steps only; ±0.5 kcal/mol)

(reaction energy; kcal/mol)
NS[C@@H]1CCC[C@@H]1Br | N[S+]1C2CCCC21.[Br-] | 25.3
O=[N+]([O-])/C=C\CBr | O=[N+]1C=CCO1.[Br-] | 38.3
CC(=O)/C=C\CBr | CC1=[O+]CC=C1.[Br-] | 29.2
CS(=O)/C=C\CBr | C[S+]1C=CCO1.[Br-] | 20.9
NCC1OCNSP1Br | [Br-].[NH3+]CC1=PSNCO1 | 20.0
NC/C=C/CBr | C=CC1C[NH2+]1.[Br-] | 19.4